Calculated reaction path (gas phase, no zero-point energy; machine-learned potential, ±0.6 kcal/mol)

C[C@]1(N)O[C@]1(F)Cl → CC(=N)C(O)(F)Cl

Start (Å)
C 0.8 1.2 0.1
C -0.1 0.0 0.1
N -1.5 0.3 0.4
O 0.5 -1.2 0.7
C 0.2 -1.2 -0.6
F -0.8 -2.0 -1.0
Cl 1.5 -1.4 -1.7
H 1.8 0.9 -0.0
H 0.5 1.9 -0.6
H 0.7 1.7 1.1
H -1.6 0.8 1.2
H -2.1 -0.5 0.3

Saddle point (Å), 51.7 kcal/mol above the start
C 0.7 1.4 -0.2
C -0.3 0.3 -0.0
N -1.4 0.4 0.7
O 0.2 -1.4 1.1
C 0.1 -1.2 -0.2
F -0.9 -1.9 -0.8
Cl 1.5 -1.5 -1.2
H 1.7 1.0 -0.1
H 0.6 1.7 -1.3
H 0.5 2.2 0.4
H -0.8 -0.4 1.3
H -2.1 -0.2 0.4

Product (Å), -10.5 kcal/mol from the start
C 0.7 1.4 0.1
C -0.4 0.4 -0.1
N -1.6 0.8 -0.2
O 0.6 -1.5 0.9
C -0.0 -1.1 -0.2
F -1.2 -1.8 -0.5
Cl 1.0 -1.3 -1.6
H 1.4 1.0 0.8
H 1.3 1.5 -0.9
H 0.3 2.3 0.4
H 0.0 -1.3 1.6
H -2.3 0.0 -0.3

Bond lengths, start to saddle to product (Å; atoms in order): C2–O4 1.54, 2.08, 2.42; N3–H11 1.01, 1.23, 3.27; O4–H11 2.97, 1.47, 0.96


NC(N)=C=C1OCNCO1 → C=NCOC(=O)C=C(N)N

Start (Å)
N 1.9 1.7 2.1
C 0.8 1.0 1.9
N 0.1 0.9 3.1
C 0.4 0.5 0.7
C 0.1 0.1 -0.5
O -0.7 0.8 -1.3
C -1.2 -0.0 -2.4
N -1.5 -1.4 -2.0
C -0.2 -2.0 -1.6
O 0.7 -1.0 -1.1
H 2.4 1.9 1.2
H 1.8 2.6 2.6
H -0.7 0.2 3.0
H 0.7 0.6 3.9
H -0.5 -0.0 -3.2
H -2.1 0.5 -2.7
H -2.1 -1.4 -1.2
H -0.4 -2.7 -0.8
H 0.3 -2.4 -2.4

Saddle point (Å), 35.6 kcal/mol above the start
N 1.5 1.5 2.0
C 0.4 0.7 1.7
N -0.5 0.5 2.8
C 0.1 0.2 0.5
C 0.6 0.5 -0.8
O 0.4 1.5 -1.5
C -1.4 -0.3 -2.4
N -1.1 -1.1 -1.5
C 0.2 -1.7 -1.4
O 1.1 -0.7 -1.5
H 2.0 1.8 1.2
H 1.3 2.3 2.6
H -1.2 -0.1 2.7
H 0.1 0.3 3.7
H -0.7 -0.2 -3.3
H -2.3 0.4 -2.4
H -1.5 -0.9 -0.5
H 0.2 -2.3 -0.5
H 0.3 -2.3 -2.3

Product (Å), -40.4 kcal/mol from the start
N 1.4 1.8 2.0
C 0.4 1.0 1.8
N -0.5 0.8 2.8
C 0.2 0.3 0.6
C 1.1 0.6 -0.5
O 1.9 1.4 -0.6
C -1.9 -1.5 -2.8
N -1.3 -1.0 -1.8
C 0.1 -1.3 -1.7
O 0.9 -0.2 -1.7
H 1.9 2.1 1.2
H 1.2 2.6 2.7
H -1.2 0.0 2.7
H -0.2 0.9 3.7
H -1.4 -2.0 -3.6
H -3.0 -1.2 -2.9
H -0.6 -0.4 0.5
H 0.3 -1.9 -0.8
H 0.4 -1.9 -2.6

Bond lengths, start to saddle to product (Å; atoms in order): O6–C7 1.43, 2.70, 5.29; N8–H17 1.01, 1.03, 2.47; C4–H17 3.66, 2.24, 1.08


CN[C@H](Br)[C@](C)(O)Cl → C/[NH+]=C/C(C)(O)Cl.[Br-] (dissociation)

Start (Å)
C -2.4 0.6 0.1
N -0.9 0.7 0.3
C -0.2 -0.5 0.1
Br -0.6 -1.9 1.6
C 1.3 -0.3 0.1
C 1.7 0.5 -1.2
O 2.0 -1.5 0.0
Cl 1.8 0.6 1.5
H -2.6 0.2 -0.9
H -2.8 -0.1 0.9
H -2.8 1.6 0.2
H -0.6 1.2 1.1
H -0.5 -1.1 -0.8
H 2.8 0.6 -1.2
H 1.4 -0.1 -2.1
H 1.2 1.4 -1.2
H 1.6 -2.1 0.7

Saddle point (Å), 15.9 kcal/mol above the start
C -2.5 0.3 0.4
N -1.0 0.4 0.5
C -0.2 -0.0 -0.4
Br -0.5 -2.1 2.1
C 1.3 -0.1 -0.2
C 2.0 0.5 -1.4
O 1.6 -1.4 0.0
Cl 1.7 1.0 1.2
H -2.8 -0.0 -0.6
H -2.7 -0.5 1.1
H -2.9 1.2 0.7
H -0.6 0.7 1.4
H -0.6 -0.4 -1.3
H 3.1 0.4 -1.2
H 1.7 -0.1 -2.3
H 1.8 1.5 -1.6
H 1.0 -1.7 0.8

Product (Å), +8.5 kcal/mol from the start
C -2.5 0.1 0.3
N -1.1 -0.2 0.4
C -0.2 0.4 -0.4
Br -0.3 -1.5 3.0
C 1.3 0.1 -0.2
C 2.0 0.1 -1.5
O 1.6 -0.9 0.5
Cl 1.7 1.7 0.6
H -2.7 0.8 -0.5
H -3.0 -0.9 0.1
H -2.8 0.5 1.2
H -0.8 -0.8 1.2
H -0.5 1.1 -1.1
H 3.1 0.1 -1.3
H 1.7 -0.8 -2.1
H 1.7 1.0 -2.1
H 1.2 -1.0 1.4

Changing bonds at start, saddle and product (Å; atoms numbered as listed): C3–Br4 2.07, 3.27, 3.81